Calculated reaction energies (gas phase, electronic energies; reactants and products apart; closed-shell steps only; from a machine-learned potential, ±0.7 kcal/mol)

Reactions of O=CC(P)C=O.O=CCNCO
  O=C/C(P)=C\OC(O)CNCO   ΔE -5.5 kcal/mol  (addition)

* * *

Reactions of C=C[C@@H]1[C@H](O)[C@@H](OC)[C@H]1S
  C/C=C\[C@H](S)[C@@H](C=O)OC   ΔE -10.6 kcal/mol
  C/C=C/[C@H](S)[C@@H](C=O)OC   ΔE -10.4 kcal/mol
  C/C=C/[C@H](O)[C@H](C=S)OC   ΔE -4.2 kcal/mol
  C=CC[C@H](S)[C@@H](C=O)OC   ΔE -8.3 kcal/mol

* * *

Reactions of COB([C@@H]1N=NCN1)[C@@H](N)F
  C=[NH+]/C=[B-](\OC)C(N)F.N#N   ΔE -22.3 kcal/mol  (retro-[3+2] cycloaddition)
  COB(C=N)C1N=NCN1.F   ΔE 11.9 kcal/mol  (loss of hydrogen fluoride)

* * *

Reactions of CCC[C@@]1(N)NC[C@@H]1C
  CC/C=C(\N)C(C)CN   ΔE -6.1 kcal/mol
  CCCC1=NCC1C.N   ΔE 13.0 kcal/mol  (loss of ammonia)
  C=CC.CCCC(=N)N   ΔE 3.1 kcal/mol  (retro-[2+2] cycloaddition)
  CC1CN=C1N.CCC   ΔE 11.9 kcal/mol

* * *

Reactions of CCB(CO)N=C(C)C
  CCB1COC(C)(C)N1   ΔE -16.7 kcal/mol
  CC=BN=C(C)C.CO   ΔE 46.7 kcal/mol  (loss of methanol)
  C=O.CCBN=C(C)C   ΔE 24.1 kcal/mol  (loss of formaldehyde)

* * *

Reactions of C=C(N)O.COCN=C=N
  COC/N=C(/N)CC(=N)O   ΔE -33.6 kcal/mol  (addition)
  COCNC(=N)CC(=N)O   ΔE -33.7 kcal/mol  (addition)

* * *

Reactions of CCCC(C)(C)OCN
  C=N.CCCC(C)(C)O   ΔE 16.5 kcal/mol
  C=C(C)CCC.NCO   ΔE 16.6 kcal/mol
  CCC=C(C)C.NCO   ΔE 15.8 kcal/mol

* * *

Reactions of CON1SCC(Cl)(CF)S1
  CON1SC=C(CF)S1.Cl   ΔE 14.0 kcal/mol  (loss of hydrogen chloride)